Isomers, calculated energies in kcal/mol (electronic energies, gas phase; best shapes found)

FC(F)(F)OC1=CC(Cl)C1  0.0
FC(F)(F)O[C@@H]1C=C[C@H]1Cl  1.7 ± 0.7
FC(F)(F)O[C@@H]1[C@H]2[C@@H](Cl)[C@H]12  19.4 ± 0.7

COC(=O)/C=C\C=C\OC(F)(F)F  0.0
COC(=O)C1C=C(OC(F)(F)F)C1  9.9 ± 0.9
COC(=O)[C@@H]1[C@@H]2[C@@H](OC(F)(F)F)[C@H]12  29.1 ± 0.9

CC(=O)/C=C/C=C/CO  0.0
CC(=O)[C@@H]1[C@@H]2[C@@H](CO)[C@H]12  31.3 ± 0.4
C/C(O)=C/C1C=C1CO  44.1 ± 0.4

COC1=NC(=O)C=C1  0.0
C#C/N=C(\C=O)OC  49.7 ± 2.2
COC1=N[C][C@H]2O[C@@H]12  100.0 ± 2.2
COC1=NC2=CC1O2  131.7 ± 2.2